Calculated reactions (gas phase, no zero-point energy; relative to separate molecules; from a machine-learned potential)

From ClC1=CCOCC1
  C=CC(=C)Cl.C=O   activation energy 52.5 ± 0.5 kcal/mol
  C=C/C(Cl)=C\CO   activation energy 73.9 ± 0.5 kcal/mol
  C1#CCOCC1.Cl   activation energy 89.1 ± 0.6 kcal/mol
  ClCC1=CCOC1   activation energy 92.7 ± 0.5 kcal/mol
  C/C=C(/Cl)CC=O   activation energy 95.2 ± 0.5 kcal/mol
  Cl/C=C1\CCOC1   activation energy 97.9 ± 0.5 kcal/mol


From B/C=C/CCC=O
  BOC1C=CCC1   activation energy 48.2 ± 0.5 kcal/mol
  B=CC1CCCO1   activation energy 51.3 ± 0.5 kcal/mol
  [BH2-]1[OH+][C@H]2CC=C[C@@H]12   activation energy 55.6 ± 0.5 kcal/mol
  BCC1CC=CO1   activation energy 55.9 ± 0.5 kcal/mol
  [BH2-]1C2CCC=C[O+]12   activation energy 62.9 ± 0.5 kcal/mol
  BCC=C.C=C=O   activation energy 75.8 ± 0.5 kcal/mol


From C[C@H]1COC[C@](C)(Cl)O1
  C=C1COCC(C)O1.Cl   activation energy 37.1 ± 0.6 kcal/mol
  CC(=O)COCC(C)Cl   activation energy 66.2 ± 0.6 kcal/mol
  C=CCOCC(C)(O)Cl   activation energy 74.7 ± 0.6 kcal/mol
  C=C(Cl)COCC(C)O   activation energy 79.6 ± 0.6 kcal/mol
  C/C=C/OCC(C)(O)Cl   activation energy 82.9 ± 0.6 kcal/mol
  CC1(Cl)COC(C)(C)O1   activation energy 94.8 ± 0.6 kcal/mol
  C/C(Cl)=C/OCC(C)O   activation energy 95.3 ± 0.6 kcal/mol


From N#COC(=O)C(=O)ON1CC1
  C=NCOC(=O)C(=O)OC#N   activation energy 39.5 ± 0.8 kcal/mol
  O=C=NC(=O)C(=O)ON1CC1   activation energy 41.2 ± 0.8 kcal/mol
  C1=NC1.N#COC(=O)C(=O)O   activation energy 43.6 ± 0.9 kcal/mol


From C[C@H](CCl)O[C@H](S)C=O
  C[C@H](CCl)O[C@@H]1S[C@@H]1O   activation energy 37.4 ± 0.6 kcal/mol
  CC(O)CCl.O=CC=S   activation energy 40.5 ± 0.6 kcal/mol
  CC(=O)CCl.O/C=C/S   activation energy 55.6 ± 0.6 kcal/mol
  CC(CCl)OC=C=O.S   activation energy 60.1 ± 0.6 kcal/mol
  C=CCCl.O=CC(O)S   activation energy 65.1 ± 0.6 kcal/mol
  C=C(C)OC(S)C=O.Cl   activation energy 65.4 ± 0.6 kcal/mol
  O[C@@H]1C[C@H](CCl)O[C@@H]1S   activation energy 77.5 ± 0.7 kcal/mol


From N#CCN=C=S.Nc1ccccc1
  N#CCN1C(=S)[C@H]2C=C[C@@H]1C=C2N   activation energy 34.1 ± 1.0 kcal/mol
  N=C1C=CC=CC1C(=N)CN=C=S   activation energy 40.4 ± 0.9 kcal/mol
  NC1=C[C@H]2C=C[C@@H]1N=C2CN=C=S   activation energy 41.9 ± 0.9 kcal/mol
  N#C/C=N/C(=S)C1(N)C=CC=CC1   activation energy 54.8 ± 0.9 kcal/mol
  N=C1C=CC=CC1/N=C/CN=C=S   activation energy 57.2 ± 0.9 kcal/mol
  NC1=CC=CCC1N=C=CN=C=S   activation energy 57.3 ± 0.9 kcal/mol
  NC1=CCC(N=C=CN=C=S)C=C1   activation energy 58.8 ± 0.9 kcal/mol


From O=C(Cl)COCS
  Cl.O=C1COCS1   activation energy 28.9 ± 0.5 kcal/mol
  OC1(Cl)COCS1   activation energy 43.6 ± 0.5 kcal/mol
  C=S.O=C(Cl)CO   activation energy 45.5 ± 0.5 kcal/mol


From CO.OCCN=C=S
  CO/C(S)=N\CCO   activation energy 35.4 ± 0.6 kcal/mol
  COS/C=N/CCO   activation energy 76.7 ± 0.6 kcal/mol